Computed reactant, transition state and product (electronic energies, gas phase; ±1.2 kcal/mol)

C#Cc1ccc(C2CO2)cc1 → C#Cc1ccc(CC=O)cc1

19
reactant, positions in Å
C 0.470 -1.120 -0.683
C 0.753 0.234 -0.524
C -0.172 1.054 0.119
C -1.354 0.525 0.612
C -1.634 -0.840 0.467
C -0.711 -1.658 -0.190
C 2.040 0.780 -1.017
C 2.887 1.622 -0.164
O 2.109 2.193 -1.216
C -2.850 -1.387 0.983
C -3.874 -1.849 1.424
H 1.177 -1.760 -1.195
H 0.036 2.111 0.214
H -2.072 1.160 1.109
H -0.928 -2.709 -0.311
H 2.530 0.201 -1.792
H 2.539 1.852 0.837
H 3.958 1.641 -0.321
H -4.775 -2.254 1.812

19
transition state, 52.4 kcal/mol above the reactant
C 0.271 -1.138 -0.869
C 0.731 0.164 -0.545
C -0.006 0.894 0.421
C -1.101 0.340 1.047
C -1.531 -0.958 0.726
C -0.828 -1.686 -0.248
C 1.907 0.649 -1.148
C 2.573 1.941 -0.866
O 3.085 2.574 -1.944
C -2.672 -1.521 1.369
C -3.637 -1.998 1.917
H 0.809 -1.708 -1.613
H 0.279 1.907 0.669
H -1.652 0.908 1.784
H -1.163 -2.680 -0.505
H 2.359 0.056 -1.934
H 1.866 2.672 -0.431
H 3.323 1.800 -0.064
H -4.485 -2.418 2.397

19
product, -21.0 kcal/mol relative to the reactant
C 0.250 -0.714 -0.919
C 0.966 0.231 -0.181
C 0.462 0.644 1.050
C -0.723 0.117 1.548
C -1.429 -0.837 0.812
C -0.933 -1.245 -0.430
C 2.234 0.818 -0.745
C 1.906 1.819 -1.827
O 2.296 1.739 -2.965
C -2.641 -1.401 1.323
C -3.661 -1.886 1.750
H 0.629 -1.039 -1.880
H 1.008 1.373 1.634
H -1.103 0.435 2.508
H -1.481 -1.980 -1.002
H 2.877 0.050 -1.172
H 1.250 2.650 -1.512
H 2.780 1.339 0.044
H -4.556 -2.316 2.125

Bond lengths, start to saddle to product (Å; atoms in order): C7–O9 1.43, 2.39, 2.40; C8–H18 1.08, 1.11, 2.12; C7–H18 2.21, 2.12, 1.09